Computed reactions, easiest found (electronic energies, gas phase; reactants and products apart; closed-shell steps only)

{"reactant": "C/C=C1\\NCCCC1=O", "reactions_kcal_mol": [{"product": "CCC1=NCCCC1=O", "barrier": 68, "reaction_energy": -4, "error": 1, "type": "[1,3] hydrogen shift"}, {"product": "C/C=C1\\NCCC=C1O", "barrier": 68, "reaction_energy": 8, "error": 1, "type": "[1,3] hydrogen shift"}, {"product": "C=CC1=C(O)CCCN1", "barrier": 71, "reaction_energy": 12, "error": 1, "type": "[1,5] hydrogen shift"}, {"product": "C=CCC(=O)/C(N)=C/C", "barrier": 80, "reaction_energy": 11, "error": 1}]}

* * *

{"reactant": "CN(C)C(C)(F)CO", "reactions_kcal_mol": [{"product": "C=C(CO)N(C)C.F", "barrier": 26, "reaction_energy": 18, "error": 1, "type": "loss of hydrogen fluoride"}, {"product": "C=C(F)CO.CNC", "barrier": 74, "reaction_energy": 30, "error": 1, "type": "loss of dimethylamine"}, {"product": "CNC(C)(F)COC", "barrier": 82, "reaction_energy": 4, "error": 1}, {"product": "C/N=C(\\C)CO.CF", "barrier": 92, "reaction_energy": 19, "error": 1, "type": "loss of fluoromethane"}]}

* * *

{"reactant": "CC(=S)CNO.C[C@H]1O[Si@H]1O", "reactions_kcal_mol": [{"product": "CCO[SiH](O)ONCC(C)=S", "barrier": 14, "reaction_energy": -71, "error": 1}]}

* * *

{"reactant": "CCC(=C=S)OCC=N", "reactions_kcal_mol": [{"product": "CCC1=C([S-])[NH+]=CCO1", "barrier": 9, "reaction_energy": -10, "error": 1, "type": "ring closure (ring of 6)"}, {"product": "CCC#CS.N=CC=O", "barrier": 46, "reaction_energy": 13, "error": 1}, {"product": "CCC(=C=S)O/C=C/N", "barrier": 66, "reaction_energy": 1, "error": 1, "type": "[1,3] hydrogen shift"}]}

* * *

{"reactant": "C=C[C@]1(CC)CCS[C@H]1CF", "reactions_kcal_mol": [{"product": "C=CC1(CC)CC[S+]2[CH-]C21.F", "barrier": 57, "reaction_energy": 62, "error": 1, "type": "loss of hydrogen fluoride"}, {"product": "C/C=C(\\CC)CCS/C=C/F", "barrier": 63, "reaction_energy": 17, "error": 1}]}

* * *

{"reactant": "OC(Cl)SSS.S=C1CCCP1", "reactions_kcal_mol": [{"product": "O[C@H](Cl)SSS[C@]1(S)CCCP1", "barrier": 31, "reaction_energy": -21, "error": 1, "type": "addition"}, {"product": "O[C@H](Cl)SSSS[C@H]1CCCP1", "barrier": 33, "reaction_energy": -26, "error": 2, "type": "addition"}]}

* * *

{"reactant": "Cl/C=C1/C[SiH2]1.ClC1C=CC1", "reactions_kcal_mol": [{"product": "Cl[C@H](C1=C[SiH2]1)[C@@H]1C[C@@H](Cl)C1", "barrier": 30, "reaction_energy": -34, "error": 1, "type": "addition"}, {"product": "Cl[C@H]([C@@H]1C=C[C@@H]1Cl)[C@H]1C[SiH2]1", "barrier": 30, "reaction_energy": -32, "error": 1, "type": "addition"}, {"product": "ClC1=C[C@H]([C@@H](Cl)[C@H]2C[SiH2]2)C1", "barrier": 31, "reaction_energy": -34, "error": 1, "type": "addition"}, {"product": "Cl[C@H]1CC[C@H]1[C@H](Cl)C1=C[SiH2]1", "barrier": 33, "reaction_energy": -34, "error": 1, "type": "addition"}]}

* * *

{"reactant": "C=C(N)C(N)=C=O", "reactions_kcal_mol": [{"product": "C/C(N)=C1\\NC1=O", "barrier": 50, "reaction_energy": 17, "error": 1}, {"product": "CC1=C(N)C(=O)N1", "barrier": 62, "reaction_energy": -4, "error": 1}, {"product": "C=C=N.NC#CO", "barrier": 70, "reaction_energy": 62, "error": 1}, {"product": "C=C1NC(=O)C1N", "barrier": 71, "reaction_energy": -13, "error": 1}, {"product": "C=C(N)C=N.[C-]#[O+]", "barrier": 75, "reaction_energy": -7, "error": 1, "type": "loss of carbon monoxide"}]}

* * *

{"reactant": "COC(O)ONC(C)=N", "reactions_kcal_mol": [{"product": "CC(=N)NO.COC=O", "barrier": 41, "reaction_energy": 0, "error": 1}, {"product": "CC(=N)NOC=O.CO", "barrier": 46, "reaction_energy": 6, "error": 1, "type": "loss of methanol"}]}

* * *

{"reactant": "COC[C@H](F)[C@@H](C)O", "reactions_kcal_mol": [{"product": "CO/C=C/C(C)O.F", "barrier": 63, "reaction_energy": 10, "error": 1, "type": "loss of hydrogen fluoride"}, {"product": "C=CC(F)COC.O", "barrier": 74, "reaction_energy": 17, "error": 1, "type": "loss of water"}, {"product": "C=C(F)C(C)O.CO", "barrier": 77, "reaction_energy": 17, "error": 1, "type": "loss of methanol"}, {"product": "C/C=C(\\F)COC.O", "barrier": 78, "reaction_energy": 14, "error": 1, "type": "loss of water"}, {"product": "CCC(O)(F)COC", "barrier": 106, "reaction_energy": -10, "error": 1}]}

* * *

{"reactant": "C=C/C(=C\\O)C(C)(C)F", "reactions_kcal_mol": [{"product": "C/C=C(\\C=O)C(C)(C)F", "barrier": 25, "reaction_energy": -9, "error": 1, "type": "[1,5] hydrogen shift"}, {"product": "C=C/C(=C\\O)C(=C)C.F", "barrier": 55, "reaction_energy": 16, "error": 1, "type": "loss of hydrogen fluoride"}, {"product": "C/C=C(/C=O)C(C)(C)F", "barrier": 57, "reaction_energy": -9, "error": 1, "type": "[1,5] hydrogen shift"}, {"product": "CC(C)(F)C1=CCC1O", "barrier": 58, "reaction_energy": 10, "error": 1, "type": "ring closure (ring of 4)"}, {"product": "CC(C)(F)C1(C=O)CC1", "barrier": 60, "reaction_energy": -5, "error": 2}, {"product": "C=CC(C=O)C(C)(C)F", "barrier": 66, "reaction_energy": -4, "error": 1, "type": "[1,3] hydrogen shift"}]}

* * *

{"reactant": "C=C(O)COC.C=C1P[C@H]2C[C@@H]12", "reactions_kcal_mol": [{"product": "C=C(COC)O[C@@]1(C)P[C@H]2C[C@H]21", "barrier": 47, "reaction_energy": -15, "error": 1, "type": "addition"}, {"product": "CC1=P[C@H]2C[C@@H]12.COCC(C)=O", "barrier": 50, "reaction_energy": -9, "error": 2}, {"product": "C=C[C@@H]1C[C@@H]1POC(=C)COC", "barrier": 54, "reaction_energy": -25, "error": 1}]}